Computed activation energies (gas phase, no zero-point energy; from a machine-learned potential)

**S=CN1CS1**
- [S-][N+]1=CSC1: activation energy 23.1 ± 0.4 kcal/mol  ([1,4] shift of a group)
- C1=NCSS1: activation energy 30.5 ± 2.0 kcal/mol  ([1,3] shift of a group)
- C1=NSCS1: activation energy 41.9 ± 0.4 kcal/mol  ([1,3] shift of a group)
- S/C=[N+]1\[CH-]S1: activation energy 53.6 ± 0.4 kcal/mol  ([1,4] hydrogen shift)

**C=CC1=CC1(C)C**
- C=C(C)C=C=CC: activation energy 38.1 ± 0.4 kcal/mol
- C=CC(=C)C(=C)C: activation energy 73.6 ± 0.3 kcal/mol
- CC/C=C1C=C/1C: activation energy 85.7 ± 0.4 kcal/mol  ([1,5] shift of a group)

**CCC1=C(OC)SC(O)(F)N1**
- CCc1[nH]c(=O)sc1OC.F: activation energy 16.1 ± 0.8 kcal/mol  (loss of hydrogen fluoride)
- CC/C(NC(=O)F)=C(/S)OC: activation energy 21.4 ± 0.8 kcal/mol
- CC/C(N)=C(\OC)SC(=O)F: activation energy 35.9 ± 0.8 kcal/mol
- CCC(=N)C(OC)SC(=O)F: activation energy 46.5 ± 0.8 kcal/mol
- CCc1nc(F)sc1OC.O: activation energy 53.0 ± 0.8 kcal/mol  (loss of water)
- CCC(/N=C(/O)F)C(=S)OC: activation energy 65.3 ± 0.8 kcal/mol

**NC(=O)CC(O)F**
- C=C(N)O.O=CF: activation energy 39.0 ± 0.5 kcal/mol
- N[C@@]1(O)C[C@@H](F)O1: activation energy 46.4 ± 0.5 kcal/mol
- F.NC(=O)CC=O: activation energy 48.2 ± 0.5 kcal/mol  (loss of hydrogen fluoride)
- N=C(O)CC(O)F: activation energy 49.4 ± 0.5 kcal/mol  ([1,3] hydrogen shift)
- F.NC(=O)/C=C/O: activation energy 57.9 ± 0.5 kcal/mol  (loss of hydrogen fluoride)
- CC(O)F.N=C=O: activation energy 89.3 ± 0.5 kcal/mol  (loss of isocyanic acid)
- CC(N)=O.O=CF: activation energy 92.5 ± 0.5 kcal/mol